Computed reactions, easiest found (electronic energies, gas phase; reactants and products apart; closed-shell steps only; from a machine-learned potential)

Reactions of CCC#COCCN
  C=CN.CCC=C=O   barrier 36 ± 1 kcal/mol, reaction energy -18 ± 1 kcal/mol
  C/C=C\[C]OCCN   barrier 73 ± 1 kcal/mol, reaction energy 27 ± 1 kcal/mol
  C=N.CCC#COC   barrier 112 ± 1 kcal/mol, reaction energy 25 ± 1 kcal/mol


Reactions of CNC1(C)SSC1=C=O
  CN/C(C)=C(\C#[O+])S[S-]   barrier 8 ± 1 kcal/mol, reaction energy 1 ± 1 kcal/mol
  CN/C(C)=C(/C#[O+])S[S-]   barrier 9 ± 1 kcal/mol, reaction energy -8 ± 1 kcal/mol
  CNC(C)=S.O=C=C=S   barrier 31 ± 1 kcal/mol, reaction energy 27 ± 2 kcal/mol
  CNC(C)([S-])C(=S)C#[O+]   barrier 33 ± 2 kcal/mol, reaction energy 32 ± 2 kcal/mol


Reactions of CC1OCO1.CN1CCC1=S
  CC1OCO1.[CH2-][N+]1=C(S)CC1   barrier 69 ± 1 kcal/mol, reaction energy 49 ± 1 kcal/mol


Reactions of O[C@@H]1CO[C@@]1(F)C=S
  O=CCO/C(F)=C/S   barrier 39 ± 1 kcal/mol, reaction energy -2 ± 1 kcal/mol
  O=CC(O)/C(F)=C\S   barrier 52 ± 2 kcal/mol, reaction energy -11 ± 1 kcal/mol
  C=CO.O=C(F)C=S   barrier 63 ± 1 kcal/mol, reaction energy -2 ± 1 kcal/mol


Reactions of C/C=C(\CC#N)C(N)=C(C)C
  C=C(C)/C(N)=C(\CC)CC#N   barrier 39 ± 1 kcal/mol, reaction energy 1 ± 1 kcal/mol
  C/C=C1\CC(=N)C(C)(C)C1=N   barrier 76 ± 1 kcal/mol, reaction energy -6 ± 1 kcal/mol
  C=C/C(CC#N)=C(\N)C(C)C   barrier 91 ± 1 kcal/mol, reaction energy 0 ± 1 kcal/mol


Reactions of COC1=C=CC(C)=C1
  CC1=CC(=O)C(C)=C1   barrier 30 ± 2 kcal/mol, reaction energy -85 ± 2 kcal/mol
  COC1=CC(C)=C=C1   barrier 55 ± 2 kcal/mol, reaction energy -2 ± 2 kcal/mol
  COC1=CC(C)C#C1   barrier 58 ± 2 kcal/mol, reaction energy 19 ± 2 kcal/mol
  C=C1C=CC(OC)=C1   barrier 67 ± 2 kcal/mol, reaction energy -67 ± 2 kcal/mol
  C=O.CC1C=C=C=C1   barrier 85 ± 2 kcal/mol, reaction energy 45 ± 2 kcal/mol